Computed reactions and barriers (gas phase, electronic energies; reactants and products apart; ±3 kJ/mol)

reactant: CC(C)[N:1](N)[CH2:2][OH:3]
product: CC(C)[NH:1]N.[CH2:2]=[O:3]
bonds: broken N1–C2, O3–H4; formed N1–H4
barrier: 170 kJ/mol
reaction energy: 77 kJ/mol

reactant: C[CH:1](C)[N:2](N)[CH2:3][OH:4]
product: C[CH:1](C)[OH:4].N[N:2]=[CH2:3]
bonds: broken C1–N2, C3–O4; formed C1–O4
barrier: 376 kJ/mol
reaction energy: 51 kJ/mol


reactant: F[C:1]#CC(=S)N1OS1.N/C=[CH:2]\Cl
product: [NH2+]=C[CH:2](Cl)[C:1](F)=C=C([S-])N1OS1
bonds: formed C1–C2
barrier: 31 kJ/mol
reaction energy: -41 kJ/mol

reactant: F[C:1]#CC(N1OS1)=[S:2].N/[CH:3]=[CH:4]\Cl
product: N[C@@H:3]1[C:1](F)=C=C(N2OS2)[S:2][C@@H:4]1Cl
bonds: formed C1–C3, S2–C4
barrier: 87 kJ/mol
reaction energy: -132 kJ/mol